Computed reactions, easiest found (gas phase, electronic energies; reactants and products apart; ±0.7 kcal/mol)

Reactant: C/N=C(\Cl)C#N.N/C=N/C=O
Product: N#C/C(Cl)=N/CC(N)/N=C\O
Barrier: 35 kcal/mol
Reaction energy: -9 kcal/mol

Reactant: C/N=C(\Cl)C#N.N/C=N/C=O
Product: C/N=C(\Cl)C(=N)C(N)N=C=O
Barrier: 46 kcal/mol
Reaction energy: -19 kcal/mol

* * *

Reactant: C=C(CCl)C(Cl)(CC)CF
Product: CCC(CF)=C(CCl)CCl
Barrier: 52 kcal/mol
Reaction energy: 0 kcal/mol

Reactant: C=C(CCl)C(Cl)(CC)CF
Product: C=C(CCl)/C(=C\C)CF.Cl
Barrier: 53 kcal/mol
Reaction energy: 16 kcal/mol

Reactant: C=C(CCl)C(Cl)(CC)CF
Product: C=C(CCl)/C(=C/C)CF.Cl
Barrier: 53 kcal/mol
Reaction energy: 15 kcal/mol

Reactant: C=C(CCl)C(Cl)(CC)CF
Product: C/C(CCl)=C(/Cl)CF.C=C
Barrier: 58 kcal/mol
Reaction energy: 27 kcal/mol

Reactant: C=C(CCl)C(Cl)(CC)CF
Product: C/C(CCl)=C(\Cl)CF.C=C
Barrier: 61 kcal/mol
Reaction energy: 26 kcal/mol

Reactant: C=C(CCl)C(Cl)(CC)CF
Product: CC[C@]1(Cl)C[C@@]1(CF)CCl
Barrier: 79 kcal/mol
Reaction energy: 4 kcal/mol

Reactant: C=C(CCl)C(Cl)(CC)CF
Product: C=C.C=C(CCl)C(Cl)CF
Barrier: 101 kcal/mol
Reaction energy: 27 kcal/mol